Easiest reactions found, calculated (gas phase, electronic energies; reactants and products apart; closed-shell steps only)

O=C1N[C@H]([SiH3])[C@H]2OC[C@@H]12

| product | reaction energy (kcal/mol) | barrier (kcal/mol) | kind |
|---|---|---|---|
| OC1=N[C@H]([SiH3])[C@H]2OC[C@@H]12 | 10.3 ± 0.6 | 51.0 ± 0.6 | [1,3] hydrogen shift |
| C=O.O=C1C=CC([SiH3])N1 | 6.8 ± 0.6 | 60.0 ± 0.7 | retro-[2+2] cycloaddition |
| O=C1NC([SiH3])=CC1CO | -15.7 ± 0.6 | 62.8 ± 0.6 |  |
| C=CC(=O)NC([SiH3])C=O | -5.3 ± 0.6 | 67.4 ± 0.6 |  |
| N=C([SiH3])[C@H]1OC[C@H]1C=O | 30.0 ± 0.7 | 90.7 ± 0.6 |  |

* * *

S=C1C=COCSS1

| product | reaction energy (kcal/mol) | barrier (kcal/mol) | kind |
|---|---|---|---|
| C=O.S=c1ccss1 | 2.9 ± 0.6 | 51.8 ± 0.6 | loss of formaldehyde |
| S=CO/C=C\C(=S)S | 11.5 ± 0.6 | 53.1 ± 0.6 |  |
| SC1=C=COCSS1 | 31.6 ± 0.6 | 57.6 ± 0.6 | [1,3] hydrogen shift |
| S=C1S[C@H]2OCS[C@@H]12 | -2.8 ± 0.6 | 63.5 ± 2.1 |  |
| S=COCC=C1SS1 | 19.9 ± 0.6 | 68.8 ± 0.6 |  |

* * *

C/C=C(C#CO)/C=C/C

| product | reaction energy (kcal/mol) | barrier (kcal/mol) | kind |
|---|---|---|---|
| C/C=C(C=C=O)/C=C/C | -29.0 ± 0.4 | 58.8 ± 0.4 |  |
| C=CC1C(=C/C)/C1=C\O | 8.8 ± 0.4 | 60.5 ± 0.4 |  |

* * *

CN(C)[C@@H]1CC[C@H](C)CC1

| product | reaction energy (kcal/mol) | barrier (kcal/mol) | kind |
|---|---|---|---|
| CCC(C)C/C=C/N(C)C | 16.3 ± 0.7 | 105.3 ± 2.1 |  |

* * *

CC(CC(F)(F)F)OC(=O)CCC(=O)O

| product | reaction energy (kcal/mol) | barrier (kcal/mol) | kind |
|---|---|---|---|
| C=CCC(F)(F)F.O=C(O)CCC(=O)O | 18.5 ± 1.1 | 53.8 ± 1.1 |  |
| CCC(=O)OC(C)CC(F)(F)F.O=C=O | -5.0 ± 1.1 | 77.3 ± 1.1 | loss of carbon dioxide |

* * *

NCN(O)C(=O)CS

| product | reaction energy (kcal/mol) | barrier (kcal/mol) | kind |
|---|---|---|---|
| C=N.O/N=C(/O)CS | 27.8 ± 0.6 | 38.3 ± 0.6 |  |
| C=N.O=C(CS)NO | 21.9 ± 0.6 | 54.5 ± 0.6 |  |
| C=NO.NC(=O)CS | 6.1 ± 0.6 | 58.6 ± 0.6 |  |
| NCN(O)/C(O)=C/S | 18.5 ± 0.6 | 65.8 ± 0.6 | [1,3] hydrogen shift |
| N/C=N/C(=O)CS.O | -32.1 ± 0.6 | 71.6 ± 0.6 | loss of water |
| N/C=N\C(=O)CS.O | -33.7 ± 0.6 | 72.1 ± 0.6 | loss of water |
| NC[NH+]([O-])C(=O)CS | 24.7 ± 0.6 | 73.7 ± 0.6 |  |

* * *

C=C(C)SNS.CC1C/C1=N\O

| product | reaction energy (kcal/mol) | barrier (kcal/mol) | kind |
|---|---|---|---|
| C[C@H]1C[C@]1(N=O)C(C)(C)SNS | -22.2 ± 0.8 | 39.3 ± 0.8 | addition |
| CC1C/C1=N\OC(C)(C)SNS | -19.0 ± 0.8 | 46.4 ± 0.9 | addition |
| C=C(C)SN(S)/C(=N\O)C(C)C | -41.8 ± 0.8 | 67.4 ± 0.8 |  |

* * *

CNCCC(N)N

| product | reaction energy (kcal/mol) | barrier (kcal/mol) | kind |
|---|---|---|---|
| CNCCC=N.N | 12.4 ± 0.5 | 57.9 ± 0.5 | loss of ammonia |
| C=CC(N)N.CN | 18.7 ± 0.5 | 64.5 ± 0.5 | loss of methylamine |
| CNC/C=C/N.N | 13.7 ± 0.5 | 75.8 ± 0.5 | loss of ammonia |
| CN[C@H]1C[C@H]1N.N | 23.0 ± 0.5 | 92.7 ± 2.1 | loss of ammonia |
| CCNC.N=CN | 8.5 ± 0.5 | 96.0 ± 0.5 |  |